Reactions found by calculation (gas phase, no zero-point energy; relative to separate molecules; products in contact; closed-shell steps only; machine-learned potential, ±0.5 kcal/mol)

reactant: C/C(C#C[CH3:2])=[C:1](\[O-])[Cl:3]
product: CC(=C=C=[CH2:2])[CH:1]=O.[Cl-:3]
bonds: broken C1–Cl3, C2–H4; formed C1–H4
barrier: 78 kcal/mol
reaction energy: +8 kcal/mol

reactant: CC#C/C([CH3:1])=[C:2](/[O-:3])[Cl:4]
product: CC#CC1=[C:2]([OH:3])[CH2:1]1.[Cl-:4]
bonds: broken C1–H5, C2–Cl4; formed C1–C2, O3–H5
barrier: 92 kcal/mol
reaction energy: +46 kcal/mol

reactant: C#C/C=C\[CH:1]=[CH2:2].C1=[CH:3]C[CH:4]=C1
product: C#C/C=C\[C@@H:1]1[CH2:2][C@@H:3]2C=C[C@H:4]1C2
bonds: formed C1–C4, C2–C3
barrier: 18 kcal/mol
reaction energy: -24 kcal/mol

reactant: C#C/[CH:1]=[CH:2]\C=C.C1=[CH:3]C[CH:4]=C1
product: C#C[C@H:1]1[C@@H:2](C=C)[C@H:3]2C=C[C@@H:4]1C2
bonds: formed C1–C4, C2–C3
barrier: 23 kcal/mol
reaction energy: -21 kcal/mol

reactant: C#C/[CH:1]=C\C=[CH2:2].C1=C[CH:4]=[CH:3]C1
product: C#C[C@H:1]1C=C[CH2:2][C@H:3]2CC=C[C@@H:4]12
bonds: formed C1–C4, C2–C3
barrier: 23 kcal/mol
reaction energy: -32 kcal/mol

reactant: C#C/[CH:1]=C\[CH:2]=C.C1=C[CH:4]=[CH:3]C1
product: C#C[C@H:1](C=[C:2]=C)[C@@H:4]1C=CC[CH2:3]1
bonds: broken C2–H5; formed C1–C4, H5–C3
barrier: 48 kcal/mol
reaction energy: -2 kcal/mol